Calculated barriers (gas phase, no zero-point energy; closed-shell steps only; machine-learned potential, ±0.6 kcal/mol)

Reactions of C/N=N/B1CCC=N1
1. C=NNB1CCC=N1; barrier 60.9 kcal/mol
2. C/N=N/B1CC=CN1; barrier 70.9 kcal/mol